Calculated reactions and barriers (electronic energies, gas phase; relative to separate molecules; ±0.5 kcal/mol)

c1c[cH:1][c:2](C2CC2)o1.c1c[cH:4]o[cH:3]1>>C1=C[C@@H:1]2[C@:2](C3CC3)(O1)[C@@H:4]1C=C[C@H:3]2O1
formed C1–C3, C2–C4
ΔE = 2.9 kcal/mol, activation energy 32.0 kcal/mol

c1c[cH:1]c([CH:2]2CC2)o1.c1c[cH:3][cH:4]o1>>C1=C[C@H:1]([C@H:4]2OC=C[CH2:3]2)C(=[C:2]2CC2)O1
broken C2–H5; formed C1–C4, H5–C3
ΔE = 19.4 kcal/mol, activation energy 57.9 kcal/mol